Lowest calculated barriers found (electronic energies, gas phase; reactants and products apart; machine-learned potential, ±0.6 kcal/mol)

Reactions of CC(=O)CCNO

| product | reaction energy (kcal/mol) | barrier (kcal/mol) |
|---|---|---|
| CC1(O)CCNO1 | -4.9 | 36.7 |
| C=C(C)O.C=NO | 23.9 | 45.6 |
| C/C(O)=C/C[NH2+][O-] | 19.2 | 49.5 |
| CC(=O)CC=N.O | -23.4 | 63.0 |
| C=C(O)CCNO | 12.9 | 70.2 |
| CCC(C)=O.N=O | 29.1 | 112.5 |

Reactions of COCCOP(=O)(O)O.NO

| product | reaction energy (kcal/mol) | barrier (kcal/mol) |
|---|---|---|
| COCCOP(O)(O)(O)NO | 14.7 | 38.1 |
| COCCO.NOP(=O)(O)O | 4.6 | 43.7 |

Reactions of C[C@@H]1CN(S)[C@@](C)(O)O1

| product | reaction energy (kcal/mol) | barrier (kcal/mol) |
|---|---|---|
| CC(=O)OC(C)CNS | -4.8 | 39.0 |
| CC(=O)N(S)CC(C)O | -6.6 | 41.3 |
| C=C1OC(C)CN1S.O | 19.9 | 52.8 |
| CC1=NCC(C)O1.OS | 17.8 | 63.1 |
| C=CCN(S)C(C)(O)O | 16.6 | 69.5 |
| C=C(O)N(S)CC(C)O | 21.6 | 70.2 |
| C/C=C/N(S)C(C)(O)O | 10.8 | 84.5 |

Reactions of C[C@@]1(F)CC[C@@](C)(S)C1

| product | reaction energy (kcal/mol) | barrier (kcal/mol) |
|---|---|---|
| CC1=CC(C)(S)CC1.F | 14.2 | 53.9 |
| CC(=S)CCC(C)(C)F | 11.7 | 74.8 |
| C[C@@H]1CC[C@@](C)(F)[C@@H]1S | 2.1 | 84.1 |